Computed reactant, transition state and product (gas phase, no zero-point energy; machine-learned potential, ±0.4 kcal/mol)

COC(=S)C=O → C=O.O=CC=S (loss of formaldehyde)

Reactant (Å):
C -0.1 1.5 0.1
O 0.9 0.6 -0.2
C 0.7 -0.7 -0.4
S 1.9 -1.7 -0.9
C -0.6 -1.4 -0.0
O -1.3 -0.9 0.9
H 0.2 2.5 -0.1
H -1.0 1.3 -0.5
H -0.4 1.4 1.1
H -0.8 -2.3 -0.5

Transition state (Å), 71.9 kcal/mol above it:
C 0.2 1.3 0.3
O 1.0 0.3 0.7
C 0.3 -0.4 -0.6
S 1.2 -0.9 -1.9
C -0.7 -1.3 0.2
O -1.8 -0.9 0.6
H 0.7 2.0 -0.5
H -0.5 0.6 -0.8
H -0.6 1.7 0.9
H -0.2 -2.3 0.5

Product (Å), at 15.1 kcal/mol:
C 0.4 1.7 1.0
O 1.1 1.0 0.4
C -0.2 -1.0 -1.5
S 0.9 -1.9 -2.2
C -0.6 -1.2 -0.0
O -1.5 -0.6 0.4
H 0.7 2.7 1.4
H -0.7 -0.2 -2.0
H -0.7 1.4 1.3
H 0.1 -1.9 0.5

Changing bonds at start, saddle and product (Å; atoms numbered as listed): C1-H8 1.09, 1.46, 3.74; O2-C3 1.32, 1.71, 3.01; C3-H8 2.65, 1.24, 1.09